Lowest calculated barriers found (electronic energies, gas phase; relative to separate molecules; products apart, ions in contact; closed-shell steps only; machine-learned potential)

reaction, reaction energy, barrier (kcal/mol)
Oc1ccc(C2CC2)o1 -> OC1=CC2CCC=C2O1 | -2.4 ± 0.4 | 52.1 ± 2.0
Oc1ccc(C2CC2)o1 -> O=C=C/C=C(\O)C1CC1 | 15.4 ± 0.4 | 62.8 ± 0.4
Oc1ccc(C2CC2)o1 -> O=C1CC=C(C2CC2)O1 | -11.7 ± 0.4 | 64.9 ± 0.4
Oc1ccc(C2CC2)o1 -> C=C/C=C1\CC=C(O)O1 | 2.7 ± 0.4 | 70.6 ± 0.4
Oc1ccc(C2CC2)o1 -> O[C@H]1C=CC2(O1)[C@H]1C[C@@H]12 | 33.9 ± 0.4 | 88.1 ± 0.4
C1=CCC=C1.COCC(=O)OC -> COCC(O)(OC)C1C=CC=C1 | 3.6 ± 0.5 | 38.0 ± 0.5
C1=CCC=C1.COCC(=O)OC -> COC(=O)[C@H](OC)[C@@H]1C=CCC1 | -21.4 ± 0.5 | 46.0 ± 2.1
C1=CCC=C1.COCC(=O)OC -> COC(=O)[C@H](OC)[C@H]1C=CCC1 | -21.4 ± 0.5 | 47.5 ± 2.1
C1=CCC=C1.COCC(=O)OC -> COCC(=O)OCC1C=CCC1 | -19.8 ± 0.5 | 55.7 ± 0.5
CCO/C(C)=N/S -> C=C.CC(=O)NS | 9.7 ± 0.5 | 49.6 ± 0.5
CCO/C(C)=N/S -> CCN(S)C(C)=O | -13.3 ± 0.5 | 53.4 ± 0.5
CCO/C(C)=N/S -> C/C(O)=N\S.C=C | 18.1 ± 0.5 | 70.0 ± 0.5
CCO/C(C)=N/S -> C.CCOC#[N+][S-] | 46.0 ± 0.5 | 79.1 ± 0.5
BO.CC(=O)OCO -> CC(OBO)OCO | -35.1 ± 0.6 | 14.1 ± 0.6
BO.CC(=O)OCO -> CC(=O)OCO[BH2-][OH2+] | -4.2 ± 0.6 | 16.2 ± 0.6
BO.CC(=O)OCO -> CC(=O)OCOBO.[H][H] | -26.4 ± 0.6 | 25.2 ± 0.6
BO.CC(=O)OCO -> CC=O.OBOCO | -21.9 ± 0.6 | 26.7 ± 0.6
BO.CC(=O)OCO -> BOC(C)(O)OCO | 5.4 ± 0.6 | 38.5 ± 0.6
BO.CC(=O)OCO -> BOC(C)=O.OCO | 10.4 ± 0.6 | 45.5 ± 0.6
CC1(Br)ONC1=S -> CC1(Br)S/C1=[NH+]/[O-] | 17.0 ± 0.5 | 35.0 ± 0.5
CC1(Br)ONC1=S -> Br.CC(=O)C1=NS1 | -5.4 ± 0.6 | 41.4 ± 0.5
CC1(Br)ONC1=S -> CC1=C(SBr)NO1 | 8.0 ± 0.5 | 41.4 ± 2.1
CC1(Br)ONC1=S -> Br.C=C1ONC1=S | 20.5 ± 0.5 | 43.8 ± 0.5
CC1(Br)ONC1=S -> CC1(Br)ON=C1S | 0.8 ± 0.5 | 45.7 ± 0.5
COC(=O)CCF.Oc1ccccc1 -> CO[C@](O)(CCF)[C@@H]1C=CC=CC1=O | 22.3 ± 1.0 | 35.1 ± 1.0
COC(=O)CCF.Oc1ccccc1 -> COC(O)(CCF)Oc1ccccc1 | 5.0 ± 1.0 | 39.5 ± 1.0
COC(=O)CCF.Oc1ccccc1 -> COC(=O)[C@H](CF)[C@@H]1C=CCC=C1O | 11.0 ± 1.0 | 74.4 ± 1.0
COC(=O)CCF.Oc1ccccc1 -> O=C(CCF)OCC1(O)C=CCC=C1 | 10.9 ± 1.0 | 77.8 ± 1.0
C=CCc1ccc(C(C)(C)C)o1 -> C/C=C/c1ccc(C(C)(C)C)o1 | -6.1 ± 0.5 | 76.9 ± 0.5
C=CCc1ccc(C(C)(C)C)o1 -> CC(C)(C)C1=C[C@H]2C[C@@H]3C[C@@]32O1 | 34.0 ± 0.5 | 79.6 ± 2.1
C=CCc1ccc(C(C)(C)C)o1 -> C#C.C=C1CC=C(C(C)(C)C)O1 | 53.8 ± 0.5 | 80.4 ± 0.5
C=CCc1ccc(C(C)(C)C)o1 -> C=CCC(=O)CC#CC(C)(C)C | 30.4 ± 0.5 | 101.9 ± 0.5
C=CC(=C)OC.COC(=O)CF -> COC1=CCOC(CF)(OC)C1 | -9.6 ± 0.8 | 33.4 ± 0.8
C=CC(=C)OC.COC(=O)CF -> C=CC(C)(OC)O/C(=C/F)OC | 16.0 ± 0.8 | 43.2 ± 0.8
C=CC(=C)OC.COC(=O)CF -> C=C(OC)C(CF)CC(=O)OC | -27.7 ± 0.8 | 71.7 ± 2.2
C=CC(=C)OC.COC(=O)CF -> C=C(OC)C(CC)OC(=O)CF | -24.7 ± 0.8 | 77.8 ± 0.8
CC(=O)OCc1ccc(F)cc1.[SiH4] -> CC(O[SiH3])OCc1ccc(F)cc1 | -22.6 ± 0.9 | 40.3 ± 0.9
CC(=O)OCc1ccc(F)cc1.[SiH4] -> CC(=O)OC[C@@]1([SiH3])C=C[C@@H](F)C=C1 | 4.9 ± 0.9 | 49.7 ± 0.9
CC(=O)OCc1ccc(F)cc1.[SiH4] -> CC(=O)OC[C@@H]1C=C[C@@](F)([SiH3])C=C1 | 8.6 ± 0.9 | 50.2 ± 1.0
CC(=O)OCc1ccc(F)cc1.[SiH4] -> CC(=O)OCC1=CC([SiH3])C(F)=CC1 | 2.2 ± 0.9 | 50.2 ± 0.9
COC(=O)CF.O -> COC(O)(O)CF | 0.3 ± 0.5 | 40.4 ± 0.5
COC(=O)CF.O -> CO.O=C(O)CF | 4.6 ± 0.5 | 44.9 ± 0.5
COC(=O)CF.O -> CF.COC(=O)O | -4.3 ± 0.5 | 85.0 ± 0.5
C[Si](C)(C)CC(=O)OCO -> C=O.C[Si](C)(C)CC(=O)O | 17.0 ± 0.7 | 24.3 ± 0.7
C[Si](C)(C)CC(=O)OCO -> C[Si](C)(C)/C=C(\O)OCO | 27.4 ± 0.7 | 71.8 ± 0.7
C[Si](C)(C)CC(=O)OCO -> C[Si](C)(C)C=C=O.OCO | 33.5 ± 0.7 | 74.3 ± 0.7
C[Si](C)(C)CC(=O)OCO -> CC[Si](C)(C)O[C]OCO | 33.8 ± 0.7 | 101.4 ± 0.7
CC(C)C/C(O)=[O+]/C(F)(F)F -> CC(C)CC#[O+].F.O=C(F)F | -1.4 ± 0.8 | 30.0 ± 0.8
CC(C)C/C(O)=[O+]/C(F)(F)F -> CC(C)CC#[O+].OC(F)(F)F | -1.9 ± 0.8 | 44.7 ± 0.8
CC(C)C/C(O)=[O+]/C(F)(F)F -> CC(C)CC(=[OH+])F.O=C(F)F | 2.2 ± 0.8 | 45.3 ± 0.8
CC(C)C/C(O)=[O+]/C(F)(F)F -> CC1(C)CC1([OH2+])OC(F)(F)F | 31.1 ± 0.8 | 74.8 ± 0.8